Calculated relative energies of isomers, kcal/mol (gas phase, electronic energies; best shapes found; machine-learned potential, ±0.5 kcal/mol)

O=C1CC[C@@H]2CCC[C@@H]12 < C=C[C@H]1CCC(=O)[C@@H]1C < C=CC1CCC(O)=C1C < C=C[C@H]1CC=C(O)[C@@H]1C < C/C=C1\CCC=CCO1 < C=CC(C=C)C(C)C=O ≈ C=CC(C=C)CCC=O < C=C=CCC/C(O)=C\C
0, 6, 16, 19, 30, 33, 33, 48

N[C@H](S)[C@H]1C[C@@]1(O)C(=O)O < N[C@H](S)C[C@]1(O)OCC1=O < N[C@H](S)/C=C(/O)[C@]1(O)CO1 < N[C@H](S)[C@@H]1C(=O)[C@]1(O)CO < N[C@H](S)[C@H]1[C@@]2(O)CO[C@@]12O < [NH3+][C@H]([S-])[C@H]1[C@@]2(O)CO[C@@]12O
0, 18, 27, 43, 47, 66

O=C1C=CCCC1 < C=C1CCC=C1O < O=C1[C@H]2CC[C@@H]1C2 < C=CCC(=O)C=C < C=CCCC=C=O < C=C[C@H]1C[C@H]1C=O
0, 14, 20, 25, 30, 33

O=C(S)C(=O)C1CCC1 < O=C(C(O)=S)C1CCC1 < O=C(S)C(O)=C1CCC1 < OC(=S)C(O)=C1CCC1
0, 1, 5, 6